Addition, calculated (gas phase, no zero-point energy; relative to separate molecules; closed-shell steps only; ±3 kJ/mol)

(reaction energy; kJ/mol)
Br.CC(=O)/C=C\CCl → CC(O)(Br)/C=C\CCl: -33
N=C1C=NCO1.O=C1CC2NP12 → O[C@]1(NC2=C=NCO2)C[C@H]2NP21: 126
C#CC/C=C/CCl.Cl → C#CCC(Cl)CCCl: -85
ClC/C=C/c1cccs1.[SiH4] → [SiH3]C(/C=C1\CC=CS1)CCl: -35
Cl/C=C\CCl.NO → ONC(Cl)CCCl: -108
C#N.CS/C=C\CCl → C=NC(/C=C\Cl)SC: -1
N#Cc1ccc(/C=C\CCl)cc1.S → N#C[C@@H]1C=C[C@](S)(/C=C\CCl)C=C1: 99
ClC/C=C/c1cccs1.[SiH4] → [SiH3]C(CCCl)c1cccs1: -112
C#N.ClC/C=C/c1ccncc1 → N#CC(/C=C1\C=CN=CC1)CCl: 18
C=COC.ClC/C=C/c1cccs1 → C=C(OC)C(/C=C1/CC=CS1)CCl: -23